Calculated reactions, lowest barriers found (electronic energies, gas phase; products apart; ±0.5 kcal/mol)

C/C=C/C(C)(N)Cl

| product | barrier (kcal/mol) | reaction energy (kcal/mol) |
|---|---|---|
| C/C=C/C(C)=N.Cl | 19.2 | 13.4 |
| C=C(N)/C=C/C.Cl | 77.2 | 17.1 |
| CC[C@@H]1N[C@]1(C)Cl | 78.0 | 15.0 |
| C=C(Cl)/C=C/C.N | 79.6 | 18.9 |
| C=C/C=C(/C)Cl.N | 83.4 | 17.6 |